Easiest reactions found, calculated (gas phase, electronic energies; reactants and products apart)

Reactant: OC1(S)CN=CO1
Product: O=CNCC(=O)S
Barrier: 32.5 ± 0.5 kcal/mol
Reaction energy: -16.3 ± 0.5 kcal/mol

Reactant: OC1(S)CN=CO1
Product: O=CNCC(O)=S
Barrier: 36.0 ± 0.5 kcal/mol
Reaction energy: -14.3 ± 0.5 kcal/mol

Reactant: OC1(S)CN=CO1
Product: O/C=N\CC(O)=S
Barrier: 37.6 ± 0.5 kcal/mol
Reaction energy: 0.3 ± 0.5 kcal/mol

Reactant: OC1(S)CN=CO1
Product: O=C(S)C/N=C\O
Barrier: 38.0 ± 0.5 kcal/mol
Reaction energy: -2.9 ± 0.5 kcal/mol

Reactant: OC1(S)CN=CO1
Product: O.S=C1CN=CO1
Barrier: 40.7 ± 0.5 kcal/mol
Reaction energy: 7.0 ± 0.5 kcal/mol

Reactant: OC1(S)CN=CO1
Product: O=C1CN=CO1.S
Barrier: 40.8 ± 0.5 kcal/mol
Reaction energy: -0.7 ± 0.5 kcal/mol

Reactant: CC(F)C1CC1.NC(N)=CC=O
Product: C[C@H](F)[C@@H]1C[C@H]1C(N)(N)/C=C\O
Barrier: 53.9 ± 0.8 kcal/mol
Reaction energy: -0.7 ± 0.8 kcal/mol

Reactant: CC(F)C1CC1.NC(N)=CC=O
Product: CC(F)C1(C(N)(N)/C=C/O)CC1
Barrier: 85.6 ± 2.2 kcal/mol
Reaction energy: 7.5 ± 0.8 kcal/mol

Reactant: CC(F)C1CC1.NC(N)=CC=O
Product: C[C@H](F)[C@H]1C[C@H]1O/C=C\C(N)N
Barrier: 90.5 ± 0.8 kcal/mol
Reaction energy: 19.9 ± 0.8 kcal/mol

Reactant: C[C@H](Cl)[C@@]1(C)OC=C1CO
Product: C/C(=C(/C=O)CO)C(C)Cl
Barrier: 31.7 ± 0.7 kcal/mol
Reaction energy: -16.9 ± 0.7 kcal/mol

Reactant: C[C@H](Cl)[C@@]1(C)OC=C1CO
Product: C[C@H]1C(CO)=CO[C@]1(C)Cl
Barrier: 60.9 ± 0.7 kcal/mol
Reaction energy: -22.8 ± 0.7 kcal/mol

Reactant: BrN=C=C(Br)SC1CO1
Product: C=CO/C(=N\Br)C(=S)Br
Barrier: 46.5 ± 0.7 kcal/mol
Reaction energy: -23.6 ± 0.6 kcal/mol

Reactant: BrN=C=C(Br)SC1CO1
Product: O=CCSC(Br)=C=NBr
Barrier: 54.2 ± 2.1 kcal/mol
Reaction energy: -23.4 ± 0.6 kcal/mol